Calculated start, saddle point and product (gas phase, electronic energies; ±3 kJ/mol)

CN(C)/C=N/CN(C)C → C=NC.C=NCN(C)C

24
reactant, positions in Å
C -0.46 -0.87 -0.70
N -0.33 0.39 -0.57
C -0.94 0.96 0.61
N -0.05 -1.56 -1.81
C 0.73 -0.85 -2.79
C 0.24 -2.97 -1.67
N -0.01 1.81 1.32
C -0.70 2.49 2.40
C 1.11 1.05 1.84
H -0.94 -1.50 0.05
H -1.78 1.59 0.30
H -1.34 0.17 1.28
H 0.30 0.14 -2.94
H 1.77 -0.72 -2.48
H 0.71 -1.41 -3.73
H 1.27 -3.15 -1.34
H -0.44 -3.41 -0.94
H 0.08 -3.47 -2.62
H -1.10 1.79 3.15
H -1.53 3.08 2.00
H -0.01 3.17 2.90
H 1.80 1.72 2.35
H 0.78 0.27 2.55
H 1.63 0.57 1.02

24
transition state, 256 kJ/mol above the reactant
C -0.54 -0.54 -0.51
N -0.91 0.66 -1.05
C -1.44 1.48 -0.17
N -0.02 -1.52 -1.37
C 0.90 -1.02 -2.37
C 0.51 -2.66 -0.65
N 0.04 1.94 1.14
C -0.59 1.82 2.46
C 1.01 1.04 0.94
H -1.17 -0.97 0.27
H -1.68 2.48 -0.51
H -2.02 1.10 0.67
H 0.44 -0.20 -2.91
H 1.83 -0.67 -1.92
H 1.13 -1.83 -3.07
H 1.43 -2.40 -0.09
H -0.23 -3.03 0.06
H 0.75 -3.45 -1.35
H -0.79 0.78 2.75
H -1.53 2.36 2.47
H 0.07 2.26 3.21
H 1.43 0.52 1.80
H 0.44 -0.08 0.29
H 1.69 1.25 0.12

24
product, +115 kJ/mol relative to the reactant
C -0.21 -0.34 -0.74
N -0.22 0.94 -1.42
C -1.07 1.77 -1.00
N -0.48 -1.42 -1.67
C 0.55 -1.52 -2.68
C -0.59 -2.67 -0.94
N 0.17 1.66 2.07
C 0.05 1.42 3.50
C 1.34 1.81 1.61
H -0.95 -0.38 0.06
H -1.12 2.75 -1.47
H -1.76 1.56 -0.18
H 0.63 -0.58 -3.21
H 1.54 -1.75 -2.23
H 0.30 -2.31 -3.38
H 0.35 -2.94 -0.43
H -1.38 -2.60 -0.19
H -0.85 -3.47 -1.63
H 1.02 1.37 4.00
H -0.48 0.48 3.66
H -0.55 2.21 3.94
H 2.23 1.75 2.24
H 0.79 -0.46 -0.28
H 1.46 1.99 0.55

Bond lengths, start to saddle to product (Å; atoms in order): C3-N7 1.45, 2.03, 3.32; C9-H23 1.10, 1.42, 3.00; C1-H23 3.66, 1.34, 1.10


CC1=C2CCOC1=CCS2 → C=CC1=C(C)C(=S)CCO1 (ring opening)

20
reactant, positions in Å
C 1.38 -1.66 0.95
C 0.28 -1.06 0.15
C -0.90 -0.51 0.65
C -2.02 -0.26 -0.34
C -1.54 0.42 -1.63
O -0.27 -0.13 -2.06
C 0.53 -0.09 -0.94
C 1.05 1.08 -0.47
C 1.15 1.30 1.00
S -0.47 0.64 1.88
H 2.32 -1.13 0.83
H 1.55 -2.67 0.57
H 1.13 -1.72 2.00
H -2.47 -1.22 -0.59
H -2.79 0.37 0.12
H -2.24 0.27 -2.45
H -1.40 1.49 -1.46
H 1.08 1.93 -1.13
H 1.20 2.36 1.24
H 1.95 0.78 1.51

20
transition state, 9 kJ/mol above the reactant
C -1.06 -1.99 -0.78
C -0.85 -0.56 -0.41
C -0.19 0.42 -1.18
C -0.42 1.87 -0.83
C -0.28 2.10 0.67
O -0.97 1.06 1.39
C -0.49 -0.14 0.93
C 0.77 -0.56 1.31
C 1.62 -1.27 0.40
S 1.33 -0.22 -1.60
H -0.67 -2.67 -0.03
H -2.14 -2.15 -0.81
H -0.65 -2.23 -1.76
H -1.42 2.15 -1.15
H 0.30 2.50 -1.36
H -0.74 3.04 0.98
H 0.77 2.10 0.96
H 1.23 0.00 2.10
H 2.68 -1.23 0.62
H 1.31 -2.21 -0.03

20
product, -249 kJ/mol relative to the reactant
C -0.08 -1.80 -1.04
C -0.13 -0.36 -0.61
C -0.35 0.66 -1.61
C -0.62 2.05 -1.08
C 0.22 2.28 0.16
O -0.07 1.29 1.14
C -0.04 0.00 0.71
C 0.06 -0.88 1.87
C 0.78 -2.00 1.96
S -0.40 0.37 -3.22
H -0.42 -2.46 -0.25
H -0.71 -1.93 -1.92
H 0.93 -2.10 -1.33
H -1.68 2.12 -0.82
H -0.40 2.79 -1.84
H 0.01 3.23 0.63
H 1.28 2.21 -0.09
H -0.45 -0.51 2.75
H 0.82 -2.55 2.89
H 1.36 -2.38 1.13

Changing bonds at start, saddle and product (Å; atoms numbered as listed): C9-S10 1.95, 2.27, 5.82